Calculated reaction energies (electronic energies, gas phase; products apart; ±2 kJ/mol)

Reactant: C[C@H](Cl)[C@H]1CN1O
Product: C=CC1CN1O.Cl
Reaction energy: 91 kJ/mol

Reactant: C[C@H](Cl)[C@H]1CN1O
Product: C/C(Cl)=C/CNO
Reaction energy: -35 kJ/mol

Reactant: C[C@H](Cl)[C@H]1CN1O
Product: C/C=C1/CN1O.Cl
Reaction energy: 125 kJ/mol

Reactant: C[C@H](Cl)[C@H]1CN1O
Product: CC(Cl)C1=NC1.O
Reaction energy: -48 kJ/mol